Lowest calculated barriers found (electronic energies, gas phase; reactants and products apart; closed-shell steps only)

CCO.O=C(O)CCF
* CCOC(O)(O)CCF, barrier 1.80 ± 0.03 eV   energy change -0.01 ± 0.03 eV  (addition)
* CCC(CF)C(=O)O.O, barrier 3.69 ± 0.09 eV   energy change -0.54 ± 0.03 eV
* CCF.O=C(O)CCO, barrier 4.21 ± 0.03 eV   energy change -0.16 ± 0.03 eV
* CCC(F)CC(=O)O.O, barrier 4.23 ± 0.03 eV   energy change -0.70 ± 0.03 eV
CCC(=O)O
* CC=C(O)O, barrier 3.27 ± 0.01 eV   energy change 1.16 ± 0.01 eV  ([1,3] hydrogen shift)
* CC.O=C=O, barrier 3.32 ± 0.01 eV   energy change -0.19 ± 0.01 eV  (loss of ethane)
* CC=C=O.O, barrier 3.43 ± 0.01 eV   energy change 1.68 ± 0.01 eV  (loss of water)
* C=C.O[C]O, barrier 3.91 ± 0.01 eV   energy change 3.27 ± 0.01 eV  (loss of ethylene)
* OC1(O)CC1, barrier 4.03 ± 0.01 eV   energy change 1.67 ± 0.01 eV
* CC1OC1=O.[H][H], barrier 4.23 ± 0.01 eV   energy change 2.75 ± 0.01 eV  (loss of hydrogen)
* O.O=C1CC1, barrier 4.33 ± 0.01 eV   energy change 2.56 ± 0.01 eV  (loss of water)
* C=C(O)OC, barrier 4.60 ± 0.01 eV   energy change 1.58 ± 0.01 eV  ([1,3] shift of a group)
* CCO.[C-]#[O+], barrier 4.81 ± 0.01 eV   energy change 1.20 ± 0.01 eV  (loss of carbon monoxide)
CBC.O=C(O)CCc1ccccc1
* CB(C)O.O=CCCc1ccccc1, barrier 0.64 ± 0.04 eV   energy change -1.17 ± 0.04 eV
O[C@@H](Cl)[C@H]1C(=S)O[C@H]2N[C@@H]12
* Cl.O=C[C@H]1C(=S)O[C@H]2N[C@H]21, barrier 1.57 ± 0.03 eV   energy change 0.55 ± 0.03 eV  (loss of hydrogen chloride)
* O=CCl.SC1=C[C@@H]2N[C@@H]2O1, barrier 1.80 ± 0.03 eV   energy change 1.06 ± 0.03 eV
* O=C(S)[C@H]([C@@H](O)Cl)[C@H]1C=N1, barrier 2.05 ± 0.03 eV   energy change 0.60 ± 0.03 eV
* Cl.O/C=C1\C(=S)O[C@H]2N[C@@H]12, barrier 2.12 ± 0.03 eV   energy change 0.25 ± 0.03 eV  (loss of hydrogen chloride)
* O[C@@H](Cl)C1=C(S)O[C@H]2N[C@@H]12, barrier 2.48 ± 0.03 eV   energy change 0.50 ± 0.03 eV
* OC(=S)[C@H]([C@@H](O)Cl)[C@H]1C=N1, barrier 2.52 ± 0.03 eV   energy change 0.67 ± 0.03 eV
NO.O=C(O)CB(O)O
* NOB(O)CC(=O)O.O, barrier 0.99 ± 0.03 eV   energy change -0.03 ± 0.03 eV
* NOC(=O)CB(O)O.O, barrier 1.84 ± 0.03 eV   energy change -0.02 ± 0.03 eV
C[C@@H]1C[C@@](C)(N=O)[C@@H]1C
* CC1=[N+]([O-])[C@H](C)[C@H](C)C1, barrier 1.58 ± 0.03 eV   energy change -1.28 ± 0.03 eV  ([1,2] shift of a group)
* C=CCC(C)(CC)N=O, barrier 4.15 ± 0.03 eV   energy change -0.01 ± 0.03 eV
CC(C)C/C=C(/F)Cl
* C=CC.C=CC(F)Cl, barrier 2.72 ± 0.02 eV   energy change 1.09 ± 0.02 eV  (loss of propene)
* C/C=C(/F)Cl.C=CC, barrier 4.59 ± 0.03 eV   energy change 1.06 ± 0.02 eV  (loss of propene)
CC(=O)O.CNC
* CN(C)C(C)(O)O, barrier 1.42 ± 0.02 eV   energy change 0.02 ± 0.02 eV  (addition)
* CC(=O)N(C)C.O, barrier 1.54 ± 0.02 eV   energy change -0.20 ± 0.02 eV
* C.CNC.O=C=O, barrier 1.96 ± 0.02 eV   energy change -0.29 ± 0.02 eV  (loss of methane)
* CNC(C)(O)OC, barrier 3.10 ± 0.02 eV   energy change 0.27 ± 0.02 eV
C=CC1=NC(=O)CC1
* C=C=C1CCC(=O)N1, barrier 3.26 ± 0.02 eV   energy change 0.53 ± 0.02 eV  ([1,3] hydrogen shift)
* C=C/C(=C\C)N=C=O, barrier 3.67 ± 0.09 eV   energy change 0.38 ± 0.02 eV
* C=CC1=CCC(O)=N1, barrier 4.36 ± 0.02 eV   energy change 0.33 ± 0.02 eV  ([1,5] hydrogen shift)
* C=C=C1CCC(O)=N1, barrier 5.01 ± 0.03 eV   energy change 1.03 ± 0.02 eV  ([1,5] hydrogen shift)
CN(C)C.O=C(O)CS
* CNC.COC(=O)CS, barrier 2.75 ± 0.03 eV   energy change 0.26 ± 0.03 eV
COn1occ(F)c1=O
* C=O.Oc1nocc1F, barrier 1.61 ± 0.03 eV   energy change -1.12 ± 0.03 eV  (loss of formaldehyde)
NCOC(=O)ON
* C=N.NOC(=O)O, barrier 1.11 ± 0.02 eV   energy change 0.87 ± 0.02 eV
* NCOC1(O)NO1, barrier 2.95 ± 0.02 eV   energy change 1.24 ± 0.02 eV
* NOC1(O)NCO1, barrier 3.04 ± 0.02 eV   energy change 1.31 ± 0.02 eV